Calculated reaction path (gas phase, no zero-point energy; machine-learned potential, ±0.6 kcal/mol)

C=C1BCCC12CC2 → BC(=C)C1(C=C)CC1

Start (Å)
C 1.8 -1.5 -0.2
C 1.0 -0.4 -0.2
B 1.5 1.0 -0.6
C 0.3 2.0 -0.4
C -0.6 1.2 0.5
C -0.4 -0.3 0.2
C -1.1 -1.3 1.0
C -1.4 -1.1 -0.5
H 2.8 -1.5 -0.5
H 1.4 -2.5 0.2
H 2.6 1.3 -1.1
H -0.1 2.1 -1.4
H 0.6 3.0 -0.0
H -1.7 1.5 0.4
H -0.4 1.4 1.6
H -1.9 -1.0 1.7
H -0.6 -2.2 1.2
H -2.4 -0.6 -0.7
H -1.1 -1.8 -1.2

Saddle point (Å), 44 kcal/mol above the start
C -2.0 -0.7 0.9
C -0.7 -0.6 0.6
B 0.6 -1.5 0.7
C 1.2 -1.4 -0.9
C 1.3 -0.1 -0.3
C -0.0 0.5 -0.1
C -0.1 2.0 0.3
C -0.6 1.5 -1.1
H -2.4 -1.5 1.4
H -2.7 0.1 0.6
H 0.9 -2.5 1.2
H 2.1 -2.0 -1.1
H 0.3 -1.6 -1.6
H 2.3 0.3 -0.2
H 1.3 -0.6 1.3
H 0.8 2.6 0.4
H -0.9 2.2 1.1
H -1.6 1.5 -1.2
H 0.0 1.8 -1.9

Product (Å), 25 kcal/mol from the start
C -1.9 -1.0 0.0
C -0.7 -0.6 0.5
B -0.1 -1.5 1.6
C 1.7 -1.1 -1.2
C 1.3 0.1 -0.9
C 0.1 0.5 -0.1
C 0.2 1.8 0.7
C -0.6 1.7 -0.6
H -2.5 -1.8 0.5
H -2.4 -0.4 -0.7
H -0.6 -2.4 2.0
H 2.6 -1.3 -1.8
H 1.1 -2.0 -1.0
H 1.9 1.0 -1.2
H 1.0 -1.1 2.1
H 1.1 2.3 0.6
H -0.4 1.8 1.6
H -1.7 1.8 -0.5
H -0.3 2.2 -1.5

Bond lengths, start to saddle to product (Å; atoms in order): B3–C4 1.57, 1.73, 3.34; C5–H15 1.09, 1.66, 3.29; B3–H15 2.94, 1.27, 1.19